Isomers by computed energy, kcal/mol (gas phase, electronic energies; best shapes found; ±0.6 kcal/mol)

CC/C(C)=C/C(C)=N\C < CC/C(C)=C\C(C)=N/C < C=N/C(C)=C/C(C)CC ≈ CC[C@@H](C)[C@H]1CN=C1C < CC[C@@H]1C[C@H]1/C(C)=N/C
0, 1, 4, 4, 8

CN[Si@]1(C)NC[C@@]1(C)Br < CN[Si@@H]1CNC[C@@]1(C)Br < C=NCC(C)(Br)[SiH2]NC < C/N=[SiH]/CNCC(C)Br < C/N=[SiH]/C(C)(Br)CNC
0, 22, 39, 64, 65

C=C1CC(=C=CN)C1=C < C#CC1=C(CN)C(=C)C1 < C#CC(=C)C(=C=C)CN < C=C1CC2=C=CNCC12 < C#CC1=CC(C)=C1CN
0, 1, 9, 16, 33

COP(=O)(O)OCS < C[OH+]P(=O)([O-])OCS < OP1(O)(OCS)CO1
0, 30, 47